Computed reactions and their energies (electronic energies, gas phase; products apart; closed-shell steps only; ±3 kJ/mol)

reaction, reaction energy (kJ/mol)
C=C(OC)C(C)NCC>>C#CC(C)NCC.CO  143
C=C(OC)C(C)NCC>>C=C=C(C)NCC.CO  123
C=C(OC)C(C)NCC>>CO[C@]1(C)CCN[C@@H]1C  -58
C=C(OC)C(C)NCC>>C/C=N\CC.C=COC  90